Calculated barriers (gas phase, electronic energies; from a machine-learned potential, ±0.6 kcal/mol)

reactant: C/C=C(\[SiH3])C(C)N=O
product: C=C[C@@]1([SiH3])[C@@H](C)N1O
barrier: 48.5 kcal/mol

reactant: C/C=C(\[SiH3])C(C)N=O
product: C=C/C([SiH3])=C/C.N=O
barrier: 49.3 kcal/mol

reactant: C/C=C(\[SiH3])C(C)N=O
product: C/C=N\O.CC#C[SiH3]
barrier: 50.5 kcal/mol

reactant: C/C=C(\[SiH3])C(C)N=O
product: CC1=NO[C@@H](C)[C@H]1[SiH3]
barrier: 55.9 kcal/mol

reactant: C/C=C(\[SiH3])C(C)N=O
product: C/C=C([SiH3])/C(C)=N/O
barrier: 64.5 kcal/mol